Loss of acetylene, calculated (gas phase, electronic energies; closed-shell steps only; ±0.5 kcal/mol)

barrier in kcal/mol
- C=CN1C=C1C(C)S → C#C.C[C@H](S)[C@@H]1C=N1: 44.6
- C=CN1C=C1C(C)S → C#C.CC(S)C1=NC1: 41.9
- C=CP(C)C(C)=O → C#C.C/P=C(/C)O: 70.5
- C=C=C(C=C)CCC → C#C.CC#CCCC: 72.4
- C=CC/N=C/CN=C → C#C.C=NCCN=C: 71.2
- C=C[Si](C)(C)OC → C#C.CO[SiH](C)C: 92.9